Calculated relative energies of isomers, kcal/mol (electronic energies, gas phase; best shapes found)

isomer,energy
CC(=O)[C@H]1OC[C@H]1O,0.0
C/C(O)=C/OCC=O,0.1 ± 0.3
C/C(O)=C\OCC=O,5.9 ± 0.3
C/C(O)=C1\OCC1O,11.4 ± 0.3
C[C@]1(O)O[C@@H]2CO[C@@H]21,15.6 ± 0.3

isomer,energy
ON1CC=NC1,0.0
C=NC/C=N/O,7.2 ± 0.4
C=N/C=C/NO,15.4 ± 0.4
C=NCCN=O,22.8 ± 0.4
[CH2-]/[NH+]=C\C=N\O,24.4 ± 0.4
CN1CC1N=O,35.0 ± 0.4

isomer,energy
C/C=C1/OB1CO,0.0
O=C1BCOCC1,7.0 ± 0.5
CC1OCBC1=O,8.6 ± 0.5
C=CC(=O)BCO,12.2 ± 0.5
C=C=C(O)BCO,30.1 ± 0.5

isomer,energy
CC([SiH3])CC(=N)F,0.0
C/C([SiH3])=C(/N)CF,11.2 ± 0.5
C=C(N)C(C)(F)[SiH3],11.8 ± 0.5
C[C@]1([SiH3])C[C@]1(N)F,14.6 ± 0.5

isomer,energy
CCC1CC(=O)C=C1P,0.0
O=C1CC[C@H]2C[C@@]2(P)C1,10.3 ± 0.6
C/C=C/C/C(P)=C\C=O,26.9 ± 0.6
CC[C@H]1C[C@]12P[C@H]2C=O,33.7 ± 0.6
CC[C@H]1C[C@@]1(P)C=C=O,33.7 ± 0.6

isomer,energy
[O+]#CC(O)CC(F)(F)F,0.0
O=C(O)C(F)C[C+](F)F,15.0 ± 0.6
[OH+]=C1OC1CC(F)(F)F,15.1 ± 0.6
[CH2+]C(C(=O)O)C(F)(F)F,27.7 ± 0.6

isomer,energy
C/C=C(\C)PN(O)C=O,0.0
C[C@H]1P[C@]1(C)O/C=N/O,23.9 ± 0.6
C/C(P)=C(\C)O/C=N/O,24.5 ± 0.6

isomer,energy
C[C@]1(O)NN[C@H](O)[C@@]1(F)Cl,0.0
CC(=O)[C@](F)(Cl)[C@@H](O)NN,6.0 ± 0.7
C=C(O)[C@](F)(Cl)[C@@H](O)NN,19.9 ± 0.7

isomer,energy
C[C@]1(F)C[C@H](Cl)C(=O)N1,0.0
C[C@]1(F)C[C@H](Cl)C(O)=N1,12.8 ± 0.6
CC1(F)CC(Cl)=C(O)N1,23.3 ± 0.6
C=C(F)CC(Cl)C(=N)O,33.5 ± 0.6

isomer,energy
CC1NCOCN1C,0.0
C=NC(C)N(C)CO,9.0 ± 0.6
C/C=N/COCNC,12.8 ± 0.6
C=CN(C)COCN,15.0 ± 0.6
C/C=N\COCNC,15.9 ± 0.6
C=NC(C)NCOC,16.6 ± 0.6
C[C-]1NCOC[NH+]1C,55.4 ± 0.6